Calculated reactions (gas phase, no zero-point energy; relative to separate molecules; closed-shell steps only; machine-learned potential)

C[C@H]1[C@@H]2C[C@@H]2/C(=C\F)[C@H]1C
* C=C1C[C@H](C)[C@H](C)/C1=C/F, activation energy 3.16 ± 0.09 eV
* C[C@H]1[C@@]2(C)[C@@H]3C[C@@H]3[C@@]12CF, activation energy 4.21 ± 0.09 eV
* C[C@H]1[C@H]2[C@H]3[C@@H]2[C@]3(CF)[C@H]1C, activation energy 4.28 ± 0.09 eV

C=C(Br)C#CS.FC1=NOCB1
* C=C(Br)C(=C=S)[BH-]1CO[NH+]=C1F, activation energy 0.19 ± 0.04 eV  (addition)

C[C@H]1CN(C)[C@@]2(C1)NO2
* CC1CC(O[NH-])=[N+](C)C1, activation energy 1.39 ± 0.03 eV  (ring opening)
* CC1C=C(NO)N(C)C1, activation energy 1.99 ± 0.03 eV